Calculated relative energies of isomers, kcal/mol (electronic energies, gas phase; best shapes found; ±0.6 kcal/mol)

| isomer | energy |
|---|---|
| SC1=NCOC1 | 0 |
| COCN=C=S | 2 |
| C=NC(=S)OC | 9 |
| CO/C=N/C=S | 10 |
| COC1N=C1S | 37 |

| isomer | energy |
|---|---|
| S=C=NCc1ccco1 | 0 |
| S=C1N=C[C@H]2OC=C[C@@H]12 | 14 |
| C=C1OC=CC1SC#N | 18 |
| S=C1NC=C2OC=CC12 | 19 |
| O/C=C\C=C=CN=C=S | 35 |
| S=C1N=C[C@H]2OC=C[C@H]12 | 42 |